Computed reactions and their energies (gas phase, no zero-point energy; reactants and products apart; closed-shell steps only)

C=C=NC#C/N=C(\C)CC
* C=C1N=C=C=NC1(C)CC, energy change 34.0 ± 0.7 kcal/mol  (ring closure (ring of 6))

* * *

O=N[C@@H]1OC[C@H]1F
* [O-][N+]1=COCC1F, energy change -20.9 ± 0.5 kcal/mol  ([1,2] shift of a group)
* O=[N+]=CC(F)C[O-], energy change 35.5 ± 2.1 kcal/mol  (ring opening)
* O/N=C1/OCC1F, energy change -17.4 ± 0.5 kcal/mol  ([1,3] hydrogen shift)
* F.O=NC1=CCO1, energy change 16.1 ± 0.5 kcal/mol  (loss of hydrogen fluoride)
* O=N[C@@H]1O[C@H]1CF, energy change 1.9 ± 0.5 kcal/mol

* * *

BC(=C)SC.CC(O)(F)CF
* C[S+]1[BH2-]C1COC(C)(F)CF, energy change -19.5 ± 0.8 kcal/mol

* * *

CC1CC(C)(C)OC1=C=O
* C=C(C)CC(C)C(=O)C=O, energy change -7.6 ± 0.4 kcal/mol
* C=C(C)CC(C)C(O)=C=O, energy change 13.0 ± 0.4 kcal/mol
* CC(C)=CC(C)C(O)=C=O, energy change 10.4 ± 0.4 kcal/mol
* C=CCC(C)(C)OC#CO, energy change 50.2 ± 0.4 kcal/mol
* CC(=O)C1=CCC(C)(C)O1, energy change -20.8 ± 0.4 kcal/mol  ([1,3] shift of a group)
* CC(=C=C=O)CC(C)(C)O, energy change 9.5 ± 0.4 kcal/mol

* * *

C=C1CN1OC(F)=S
* O=C(F)SCC1=NC1, energy change -55.5 ± 0.6 kcal/mol  ([3,3] sigmatropic shift)
* C=NC(=C)SC(=O)F, energy change -71.2 ± 0.6 kcal/mol

* * *

C1C[C@@H]2PC[C@@H]2O1
* OCCC1C=CP1, energy change 13.8 ± 0.5 kcal/mol
* CPC1[CH-][O+]=CC1, energy change 48.1 ± 0.5 kcal/mol
* C=PC1CCOC1, energy change 6.8 ± 0.5 kcal/mol
* C=C[C@@H]1PC[C@@H]1O, energy change 10.3 ± 0.5 kcal/mol
* CCOC1C=PC1, energy change 16.8 ± 0.5 kcal/mol
* C=PC1[CH-][OH+]CC1, energy change 84.4 ± 0.5 kcal/mol

* * *

C=CC(C)N1OS1.S=C(S)C1=CC1
* C/C(=C\CC1(C(=S)S)CC1)N1OS1, energy change -50.6 ± 0.9 kcal/mol  (addition)

* * *

CB1CNC1.N#C[C@@H]1C[C@@H]1N1OO1
* CB1CNCC([C@@H]2C[C@@H]2N2OO2)=N1, energy change -50.7 ± 0.9 kcal/mol